Lowest calculated barriers found (gas phase, no zero-point energy; reactants and products apart; closed-shell steps only; machine-learned potential)

**C1=CP2CN(C1)C2**
1. C=[N+]1CC=C[P-]C1; activation energy 1.42 ± 0.09 eV, ΔE = 1.18 ± 0.09 eV  (ring opening)
2. C1[C@@H]2[C@@H]3CN1CP23; activation energy 2.51 ± 0.09 eV, ΔE = -1.08 ± 0.02 eV

**O=C(NP)OC#CF**
1. O=C(N[PH-])[O+]=C=CF; activation energy 1.56 ± 0.03 eV, ΔE = 0.68 ± 0.09 eV  ([1,6] hydrogen shift)
2. N=C(OP)OC#CF; activation energy 1.86 ± 0.02 eV, ΔE = 0.78 ± 0.02 eV  ([1,3] shift of a group)
3. O=C=NP.OC#CF; activation energy 2.05 ± 0.02 eV, ΔE = 0.66 ± 0.02 eV
4. O/C(=N/P)OC#CF; activation energy 2.37 ± 0.02 eV, ΔE = 0.95 ± 0.02 eV  ([1,3] hydrogen shift)

**C[C@@H]1N[C@@]2(C)OCNS[C@@]12C**
1. CC1=N[C@@H](C)[C@]1(C)SNCO; activation energy 2.20 ± 0.03 eV, ΔE = 0.41 ± 0.03 eV
2. [CH]NS[C@@]1(C)[C@H](C)N[C@@]1(C)O; activation energy 2.68 ± 0.03 eV, ΔE = 2.07 ± 0.03 eV
3. C=NS[C@@]1(C)[C@H](C)N[C@@]1(C)O; activation energy 2.76 ± 0.03 eV, ΔE = 0.45 ± 0.03 eV
4. CC1NC2(C)OC[NH+]([S-])C12C; activation energy 2.91 ± 0.09 eV, ΔE = 0.57 ± 0.03 eV  ([1,2] shift of a group)
5. CC1=C(C)SNCO1.CC=N; activation energy 3.27 ± 0.09 eV, ΔE = 0.70 ± 0.03 eV  (retro-[2+2] cycloaddition)
6. C=C[C@]1(C)SNCO[C@]1(C)N; activation energy 3.54 ± 0.03 eV, ΔE = -0.11 ± 0.03 eV
7. CC(=N)[C@@]1(C)SNCO[C@H]1C; activation energy 4.00 ± 0.03 eV, ΔE = -0.23 ± 0.03 eV

**C[C@@H]1CO[C@](C)(N)[C@@H](F)C1**
1. CC(=N)[C@@H](F)C[C@H](C)CO; activation energy 2.47 ± 0.03 eV, ΔE = 0.53 ± 0.03 eV
2. C[C@@H]1CO[C@](C)([NH3+])[C-](F)C1; activation energy 3.35 ± 0.03 eV, ΔE = 3.33 ± 0.03 eV  ([1,3] hydrogen shift)
3. C=C(C)C[C@H](F)[C@@](C)(N)O; activation energy 3.61 ± 0.03 eV, ΔE = 0.39 ± 0.03 eV
4. C.C[C@@H]1COC(=N)[C@@H](F)C1; activation energy 3.94 ± 0.09 eV, ΔE = 0.64 ± 0.03 eV  (loss of methane)
5. C[C@@H]1CO[C@@](N)([C@@H](C)F)C1; activation energy 5.65 ± 0.03 eV, ΔE = 0.09 ± 0.03 eV

**CO[C@@](C)(Cl)[C@]1(Br)C[C@@H](C)C1**
1. C=C(OC)[C@]1(Br)C[C@@H](C)C1.Cl; activation energy 1.37 ± 0.03 eV, ΔE = 0.84 ± 0.03 eV  (loss of hydrogen chloride)
2. C=C(Cl)[C@]1(Br)C[C@@H](C)C1.CO; activation energy 3.32 ± 0.03 eV, ΔE = 0.97 ± 0.03 eV  (loss of methanol)

**N[C@@]1(CCl)CC[C@@]12OC[SiH2]2**
1. NC1(CCl)CC=C1[SiH2]CO; activation energy 2.77 ± 0.03 eV, ΔE = -0.26 ± 0.03 eV

**N=CCC(Br)C/C(F)=C(\N)F**
1. Br.N=CC[C@@H]1C[C@@]1(F)C(=N)F; activation energy 2.00 ± 0.03 eV, ΔE = 0.80 ± 0.03 eV  (loss of hydrogen bromide)
2. N[C@@]1(F)NC=C[C@H](Br)C[C@H]1F; activation energy 2.25 ± 0.04 eV, ΔE = -0.92 ± 0.03 eV
3. Br.N=C/C=C/C/C(F)=C(\N)F; activation energy 2.41 ± 0.03 eV, ΔE = 0.85 ± 0.03 eV  (loss of hydrogen bromide)
4. F.N=C=C(F)CC(Br)CC=N; activation energy 2.83 ± 0.03 eV, ΔE = 1.13 ± 0.03 eV  (loss of hydrogen fluoride)
5. N/C=C/C(Br)C/C(F)=C(\N)F; activation energy 3.12 ± 0.03 eV, ΔE = 0.03 ± 0.03 eV  ([1,3] hydrogen shift)
6. C#N.CC(Br)C/C(F)=C(\N)F; activation energy 4.57 ± 0.09 eV, ΔE = 0.33 ± 0.03 eV  (loss of hydrogen cyanide)

**NC/[NH+]=C/B(O)O**
1. [NH3+]C/N=C/B(O)O; activation energy 1.38 ± 0.02 eV, ΔE = 0.51 ± 0.02 eV  ([1,3] hydrogen shift)
2. OB(O)C1NC[NH2+]1; activation energy 1.48 ± 0.02 eV, ΔE = 0.91 ± 0.02 eV  (ring closure (ring of 4))
3. NC[NH2+]C1OB1O; activation energy 3.67 ± 0.02 eV, ΔE = 1.84 ± 0.02 eV

**CC#C/C=C/O.O=NC(=O)OO**
1. CC1=C=CC(O)ON1C(=O)OO; activation energy 0.14 ± 0.04 eV, ΔE = -1.02 ± 0.04 eV  ([4+2] cycloaddition)
2. CC#C[C@@H](C=O)[C@](O)(N=O)OO; activation energy 0.74 ± 0.04 eV, ΔE = -0.62 ± 0.04 eV  (addition)
3. CC1=C=C[C@@H](O)O[C@]1(N=O)OO; activation energy 1.04 ± 0.04 eV, ΔE = 0.33 ± 0.04 eV  ([4+2] cycloaddition)
4. C=C=C(/C=C/O)OC(N=O)OO; activation energy 2.29 ± 0.04 eV, ΔE = 0.31 ± 0.04 eV  (addition)

**C/C=N/C(C)(F)CC**
1. CC#[N+][C-](C)CC.F; activation energy 2.06 ± 0.02 eV, ΔE = 2.08 ± 0.03 eV  (loss of hydrogen fluoride)
2. C=C(CC)/N=C/C.F; activation energy 2.08 ± 0.02 eV, ΔE = 0.87 ± 0.02 eV  (loss of hydrogen fluoride)
3. C=C.CC/N=C(/C)F; activation energy 2.59 ± 0.02 eV, ΔE = 1.19 ± 0.02 eV  (loss of ethylene)
4. C=CNC(C)(F)CC; activation energy 3.11 ± 0.02 eV, ΔE = 0.27 ± 0.02 eV  ([1,3] hydrogen shift)
5. C[C@@H]1CC[C@](C)(F)N1; activation energy 4.22 ± 0.02 eV, ΔE = -0.48 ± 0.02 eV

**C=C=C(CC)C(C=C)CC**
1. C=C/C=C/C.CC#CCC; activation energy 2.36 ± 0.02 eV, ΔE = 0.74 ± 0.02 eV
2. C=C.C=C=C(/C=C/C)CC; activation energy 2.60 ± 0.02 eV, ΔE = 0.92 ± 0.02 eV  (loss of ethylene)
3. C=C=C(CC)C1(CC)CC1; activation energy 3.22 ± 0.09 eV, ΔE = 0.21 ± 0.02 eV

**COCC1OP1.O=NOF**
1. COCC1OP1OF.N=O; activation energy 1.10 ± 0.03 eV, ΔE = -0.74 ± 0.03 eV